Easiest reactions found, calculated (gas phase, electronic energies; relative to separate molecules; products apart, ions in contact; closed-shell steps only)

C#CC/C=C/C(CC=C)OC=C
* C#CCC(/C=C/CC=C)CC=O, activation energy 127 ± 2 kJ/mol; ΔE -70 ± 2 kJ/mol
* C#CC/C=C/C=C/C=C.CC=O, activation energy 187 ± 2 kJ/mol; ΔE -15 ± 2 kJ/mol
* C#CCC/C=C/CC=C.C=C=O, activation energy 208 ± 2 kJ/mol; ΔE 21 ± 2 kJ/mol
* C#CCC=C=CCC=C.CC=O, activation energy 248 ± 2 kJ/mol; ΔE 75 ± 2 kJ/mol
C=N[C@H]1C=C2C(=C)N[C@@]2(F)P1
* C=NC1C=C2C(=C)NC2=P1.F, activation energy 177 ± 3 kJ/mol; ΔE 25 ± 3 kJ/mol
* C=NC1C=C(C(=C)N)C(F)=P1, activation energy 234 ± 3 kJ/mol; ΔE -103 ± 3 kJ/mol
* C=N[C@H]1C=C2[C@H]3CN3[C@@]2(F)P1, activation energy 313 ± 3 kJ/mol; ΔE 84 ± 3 kJ/mol
ClC1=NSCC1
* ClC1=CC[SH+][N-]1, activation energy 232 ± 2 kJ/mol; ΔE 180 ± 2 kJ/mol
* C/C=C(/Cl)N=S, activation energy 354 ± 2 kJ/mol; ΔE 169 ± 9 kJ/mol
* C=CC(Cl)N=S, activation energy 391 ± 9 kJ/mol; ΔE 179 ± 9 kJ/mol
CC#CN(C)S.N[C@]1(F)O[C@H]1Cl
* C[N+]#C[C@@H](C)[C@@]1(Cl)O[C@]1(N)F.[SH-], activation energy 215 ± 4 kJ/mol; ΔE -31 ± 4 kJ/mol
C=C(C)OC(C)(C)C(=O)CC
* C=C(C)C(=O)CC.CC(C)=O, activation energy 185 ± 2 kJ/mol; ΔE 12 ± 2 kJ/mol
* CCC(OCC(C)=O)=C(C)C, activation energy 197 ± 2 kJ/mol; ΔE 28 ± 2 kJ/mol
* C=C(C)C(=O)CC.C=C(C)O, activation energy 266 ± 2 kJ/mol; ΔE 58 ± 2 kJ/mol
* C=C1COC(CC)C(C)(C)O1, activation energy 288 ± 2 kJ/mol; ΔE 18 ± 2 kJ/mol
* C=C(C)OC(C)(C)/C(O)=C/C, activation energy 333 ± 2 kJ/mol; ΔE 54 ± 2 kJ/mol
* CC(=O)CC(C)C(=O)C(C)C, activation energy 403 ± 2 kJ/mol; ΔE -83 ± 2 kJ/mol
ClP1OO1.OC1C=CC1
* O=PCl.O[C@H]1C[C@@H]2O[C@H]12, activation energy 13 ± 3 kJ/mol; ΔE -203 ± 3 kJ/mol
* O[C@H]1C[C@H](Cl)[C@@H]1P1OO1, activation energy 111 ± 3 kJ/mol; ΔE -30 ± 3 kJ/mol
CC#CO/C(=C\N(C)P)CC
* CC=C=CN(C)P.CC=C=O, activation energy 209 ± 3 kJ/mol; ΔE -7 ± 3 kJ/mol
* CC#COC([C]N(C)P)CC, activation energy 273 ± 3 kJ/mol; ΔE 147 ± 3 kJ/mol
CNCC1CCC(=O)N1
* CNCC1CC=C(O)N1, activation energy 327 ± 3 kJ/mol; ΔE 111 ± 3 kJ/mol
* CNCC(N)CC=C=O, activation energy 354 ± 3 kJ/mol; ΔE 151 ± 3 kJ/mol
* CN1C(=O)CCC1CN, activation energy 366 ± 3 kJ/mol; ΔE -14 ± 3 kJ/mol
* CNC[C@H](N)[C@H]1CC1=O, activation energy 405 ± 3 kJ/mol; ΔE 226 ± 3 kJ/mol
* CCC(CNC)N=C=O, activation energy 428 ± 3 kJ/mol; ΔE 47 ± 3 kJ/mol
* CNC.O=C1CCC=N1, activation energy 446 ± 3 kJ/mol; ΔE 128 ± 3 kJ/mol
* CCC(=O)/N=C\CNC, activation energy 463 ± 3 kJ/mol; ΔE 98 ± 3 kJ/mol